Computed reactions, easiest found (electronic energies, gas phase; reactants and products apart; closed-shell steps only)

# O.O=C=NCCC(=O)O
* O=C(O)CCNC(=O)O, energy change -24.8 ± 0.6 kcal/mol, activation energy 36.4 ± 0.6 kcal/mol
* O=C=NCCC(O)(O)O, energy change +1.7 ± 0.6 kcal/mol, activation energy 42.4 ± 0.6 kcal/mol

# C[SiH2]C(=N)N(C)C(=O)[SiH2]C
* C/[SiH]=C([O-])\[N+](C)=C(/N)[SiH2]C, energy change +43.2 ± 0.8 kcal/mol, activation energy 48.8 ± 0.7 kcal/mol
* C[SiH2]C(=O)N(C)[SiH2]C.[C-]#[NH+], energy change +16.9 ± 0.7 kcal/mol, activation energy 55.7 ± 0.7 kcal/mol
* C/[SiH]=C(\O)N(C)C(=N)[SiH2]C, energy change +41.7 ± 0.7 kcal/mol, activation energy 67.3 ± 0.7 kcal/mol
* C[SiH2]C1(C)O[SiH2]C(=N)N1C, energy change -8.7 ± 0.7 kcal/mol, activation energy 67.8 ± 0.7 kcal/mol

# COC(=O)CN=C=O
* COC1C=NC(=O)O1, energy change +17.5 ± 0.6 kcal/mol, activation energy 61.9 ± 0.6 kcal/mol
* CO/C(O)=C\N=C=O, energy change +27.3 ± 0.6 kcal/mol, activation energy 73.1 ± 0.6 kcal/mol
* COc1c[nH]c(=O)o1, energy change +14.0 ± 0.6 kcal/mol, activation energy 75.7 ± 0.6 kcal/mol
* CN1CC(=O)OC1=O, energy change -14.8 ± 0.6 kcal/mol, activation energy 81.5 ± 0.6 kcal/mol
* COC1=NCC(=O)O1, energy change +6.2 ± 0.6 kcal/mol, activation energy 82.8 ± 0.6 kcal/mol
* COC(=O)C1NC1=O, energy change +33.7 ± 0.6 kcal/mol, activation energy 82.8 ± 0.6 kcal/mol
* CO.O=C=CN=C=O, energy change +48.8 ± 0.6 kcal/mol, activation energy 84.7 ± 0.6 kcal/mol
* O=C1COC(=O)CN1, energy change -4.5 ± 0.6 kcal/mol, activation energy 104.1 ± 0.6 kcal/mol
* C=O.O=C=NC[C]O, energy change +84.9 ± 0.6 kcal/mol, activation energy 109.0 ± 0.6 kcal/mol

# C=C=C(CC(=O)S)C(C)Cl
* C=C=C(CC(O)=S)C(C)Cl, energy change +3.0 ± 0.7 kcal/mol, activation energy 33.8 ± 0.7 kcal/mol
* C=CC(=C)C(C)Cl.O=C=S, energy change -17.8 ± 0.7 kcal/mol, activation energy 34.8 ± 0.7 kcal/mol
* C=C=C(C=C)CC(=O)S.Cl, energy change +17.6 ± 0.7 kcal/mol, activation energy 52.7 ± 0.7 kcal/mol
* C=C1SC(=O)C[C@@H]1[C@@H](C)Cl, energy change -32.6 ± 0.7 kcal/mol, activation energy 58.8 ± 0.7 kcal/mol
* C=CCl.CC#CCC(=O)S, energy change +27.0 ± 0.7 kcal/mol, activation energy 62.1 ± 0.7 kcal/mol
* C=C=C(/C=C(/O)S)C(C)Cl, energy change +16.2 ± 0.7 kcal/mol, activation energy 69.0 ± 0.7 kcal/mol
* C=C=C(C)C(C)Cl.O=C=S, energy change -7.1 ± 0.7 kcal/mol, activation energy 72.3 ± 0.7 kcal/mol

# C=C(O)C(COC)ON
* COC/C=C(\C)O.N=O, energy change +23.3 ± 0.6 kcal/mol, activation energy 50.2 ± 0.7 kcal/mol
* COCC(ON)C(C)=O, energy change -11.0 ± 0.6 kcal/mol, activation energy 60.1 ± 0.7 kcal/mol
* C=C=C(COC)ON.O, energy change +31.7 ± 0.6 kcal/mol, activation energy 87.1 ± 0.6 kcal/mol

# C[C@@]12C[C@@H](CO1)C2=N
* C=C(C)OCC=C=N, energy change +8.8 ± 0.6 kcal/mol, activation energy 51.7 ± 0.6 kcal/mol
* C[C@H]1C[C@H](C#N)CO1, energy change -32.4 ± 0.6 kcal/mol, activation energy 78.0 ± 0.6 kcal/mol
* C=C1OCC(C)C1=N, energy change -19.8 ± 0.6 kcal/mol, activation energy 83.3 ± 0.6 kcal/mol

# O=C=NCOc1ccccc1.O=[O+][O-]
* O=C=NCOC1=C[C@@H]2OOO[C@@H]2C=C1, energy change -23.9 ± 1.1 kcal/mol, activation energy 13.3 ± 1.0 kcal/mol
* O=C1OOON1COc1ccccc1, energy change -15.1 ± 1.0 kcal/mol, activation energy 29.3 ± 1.0 kcal/mol
* O=C=NCOc1cccc(OOO)c1, energy change -44.8 ± 1.0 kcal/mol, activation energy 33.7 ± 2.2 kcal/mol

# O=C=NCC1CO1.O=[O+][O-]
* O=C=N[C@@H](OOO)[C@H]1CO1, energy change -46.4 ± 0.7 kcal/mol, activation energy 23.0 ± 2.1 kcal/mol
* O=C=NCC1(OOO)CO1, energy change -50.2 ± 0.7 kcal/mol, activation energy 27.9 ± 2.1 kcal/mol